Easiest reactions found, calculated (gas phase, no zero-point energy; reactants and products apart; machine-learned potential, ±3 kJ/mol)

reactant: C=C(O)C(C)N.O[C]C1=NS1
product: C=C(O)C(C)N.O=CC1=NS1
barrier: -26 kJ/mol
reaction energy: -199 kJ/mol

---

reactant: CC(C)(Cl)C1(C)CC=C1F
product: C=C/C(F)=C(\C)C(C)(C)Cl
barrier: 166 kJ/mol
reaction energy: -20 kJ/mol

reactant: CC(C)(Cl)C1(C)CC=C1F
product: C=C(C)Cl.CC1=C(F)CC1
barrier: 265 kJ/mol
reaction energy: 103 kJ/mol